Isomers by computed energy, kJ/mol (electronic energies, gas phase; best shapes found; machine-learned potential)

C[C@@]1(Cl)C[C@H](F)C1=O  0
C=C(C)/C(=C/F)OCl  215 ± 2
CC1=C(OCl)C(F)C1  223 ± 2

F/C=N/C(Br)(CS)CC=S  0
C=CSC(F)/N=C(\Br)CS  20 ± 3
C=CSC(F)N/C(Br)=C\S  44 ± 3

C[C@@H]1COC[C@](C)(F)N1C  0
CC(C)N(C)C(C)(F)C=O  25 ± 3
CC(C=O)N(C)C(C)(C)F  25 ± 3
C=CCOCC(C)(F)NC  73 ± 3
C=C(F)COCC(C)NC  117 ± 3

C#CC(=O)CC=O  0
O=C=C=C=CCO  55 ± 1
O=C1OCC2C=C12  71 ± 1
O=C=C=CC1CO1  89 ± 1

C[C@@H]1C=C[C@H](O)O1  0
C[C@H]1OC=C[C@H]1O  12 ± 1
CC(O)/C=C\C=O  28 ± 1
C=C/C=C\C(O)O  42 ± 1
C[C@@H]1C[C@@H]2O[C@@H]2O1  54 ± 1

N=C/C=C/Cl  0
ClC1C=CN1  83 ± 1
Cl[C@@H]1[C@H]2N[C@@H]12  198 ± 2
ClC1=[NH+][CH-]C1  207 ± 1